Easiest reactions found, calculated (gas phase, no zero-point energy; relative to separate molecules; ±3 kJ/mol)

Reactions of B.Cc1ccc(C2CN2)cc1
- B[C@@H]1C=C(C)CC=C1[C@H]1CN1: barrier 156 kJ/mol; ΔE +3 kJ/mol
- B[C@]1([C@@H]2CN2)C=C[C@@H](C)C=C1: barrier 159 kJ/mol; ΔE +12 kJ/mol